Isomers by computed energy, kcal/mol (gas phase, electronic energies; best shapes found; ±0.8 kcal/mol)

isomer,energy
C=C1CCCC1(Br)C#N,0
C=CC/C(C)=C(/Br)C#N,15
C=CC(Br)(C#N)C(=C)C,20
BrC12[C]NC=C1CCC2,40
C#CCCCC(Br)=C=N,57

isomer,energy
N#Cc1ccc(NC(N)=S)cc1,0
N#Cc1ccc(NC(=N)S)cc1,12
N#Cc1ccc(/N=C(/[NH3+])[S-])cc1,25
N#CC1=C[C@H]2SC(N)=N[C@H]2C=C1,25
N#CC1=CC/C(=N/C(N)=S)C=C1,29
N#Cc1ccc([NH2+]C(=N)[S-])cc1,32
N#CC1=CC/C(=[NH+]\C(=N)[S-])C=C1,50

isomer,energy
OC1=CC=CCC=C1,0
OC1C=CC=CC=C1,5
C1=C[C@H]2C=C[C@@H](C1)O2,9
O[C@H]1[C@@H]2C=CC=C[C@H]12,11
C1=CC[C@H]2O[C@H]2C=C1,21
O[C@H]1C=C[C@H]2C=C[C@@H]21,63

isomer,energy
C[C@H](F)[C@@H]1OC(=O)[C@@H]1S,0
C[C@H](F)[C@H](O)[C@H]1SC1=O,11
C[C@H](F)[C@H](O)[C@@H]1SC1=O,12
C[C@H](F)[C@H](O)C(=S)C=O,12
C[C@H](F)[C@H](O)C(S)=C=O,13

isomer,energy
CCCSN(C)C(S)C(=O)O,0
CCCSC(C(=O)O)N(C)S,1
CCCSC1N(C)SC1(O)O,21

isomer,energy
C=N/C(C(N)=O)=C(/C)C(N)Cl,0
C=NC(Cl)(C(N)=O)/C(C)=C/N,2
C=NC(Cl)(C(=N)O)/C(C)=C/N,16
C=N[C@]1(Cl)C(=C)[C@@H](N)[C@@]1(N)O,30

isomer,energy
C/C=C(\C=O)CC(N)Cl,0
C=C/C(=C/O)CC(N)Cl,10
N[C@H](Cl)CC1=CC[C@H]1O,20

isomer,energy
CO/C=N/C=C(\F)Cl,0
[C-]#[N+][C@H](OC)[C@@H](F)Cl,11
CO[C@H]1N=C[C@]1(F)Cl,15

isomer,energy
CS(=O)(=O)NC(=S)Nc1cccs1,0
C=S(=O)(O)NC(=S)Nc1cccs1,46
C=S1(=O)NC(=S)NC2SC=CC2O1,60

isomer,energy
CC(=O)NNC(=S)NN(C)C,0
CC(=O)N/N=C(/S)NN(C)C,11
CC(=N)OSC(=N)NN(C)C,21
CC(=O)N/N=C(\[S-])[NH2+]N(C)C,26
CC(=O)N[NH2+]/C([S-])=N/N(C)C,27
C=C1NNC(S)(NN(C)C)O1,38